Loss of hydrogen, calculated reaction energy (electronic energies, gas phase; products apart, ions in contact; closed-shell steps only; ±0.6 kcal/mol)

(reaction energy; kcal/mol)
O[C@@H]1O[C@]1(Cl)CF>>O=C1OC1(Cl)CF.[H][H]  30.0
[BH3-][SH+]CCC=C>>[BH3-][S+]1C=CCC1.[H][H]  13.5
CC(C)=C(BO)CCO>>CC(C)=C1CCOB1O.[H][H]  -22.0
C[N+](C)=CCCN>>C[N+](C)=CC[C]N.[H][H]  64.1
[BH3-][SH+]CCC=C>>BSCCC=C.[H][H]  -0.7
NCC1=C(N)CCS1>>N=C1CCS/C1=C/N.[H][H]  21.5
NC(O)=C1[C@@H](O)[C@@H]1O>>NC(=O)C1=C(O)C1O.[H][H]  18.2
CC=C=C(Cl)N(C)S>>C=[N+]([S-])C(Cl)=C=CC.[H][H]  40.3
CSCN(C)C(S)CO>>CSCN(C)C(=S)CO.[H][H]  13.7
CCC(N)N(S)CC>>C/C=[N+](\[S-])C(N)CC.[H][H]  27.3